[1,3] hydrogen shift, calculated (gas phase, electronic energies; closed-shell steps only; from a machine-learned potential)

barrier in kcal/mol
- C/C=C(\C)C(C)/N=C/O → C/C=C(\C)C(C)NC=O: 36.3 ± 0.6
- C=CC(OC/C=C\C(N)=O)S(C)=O → C=CC(OC/C=C\C(N)=O)[S+]([CH2-])O: 52.5 ± 0.9
- C=C1C(=S)CC1N → C=C1C([S-])=CC1[NH3+]: 52.5 ± 0.5
- C=CC(=S)/C(C)=N/C → C=C=C(S)/C(C)=N/C: 63.5 ± 0.6
- C=CCOC(C=C)[N+](=O)[O-] → C=CCO/C(C=C)=[N+](\[O-])O: 63.6 ± 0.7
- N=CC(=S)C(=O)CS → N=C=C(S)C(=O)CS: 65.5 ± 2.1
- NC1NCOC=C1S → NC1NCOCC1=S: 66.4 ± 0.6
- C=CC(OC/C=C\[N+](=O)[O-])S(C)(=O)=O → C=CC(OCC=C=[N+]([O-])O)S(C)(=O)=O: 67.0 ± 1.0
- C=NNC(Cl)CO → C/N=N/C(Cl)CO: 69.2 ± 0.5
- CCC(C)(N)CC(C)=O → C=C(O)CC(C)(N)CC: 69.5 ± 0.6
- CCCC(=O)C(C)Br → CCC/C(O)=C(/C)Br: 69.7 ± 0.6
- CC(=O)[C@H]1B[C@@H](C)[C@@H](C)CC1 → C=C(O)[C@H]1B[C@@H](C)[C@@H](C)CC1: 71.5 ± 0.8
- NCOC(N)(CO)C[SiH3] → NCOC([NH3+])([CH-]O)C[SiH3]: 78.4 ± 0.6
- C=CCOC/C=C/C(=O)O → C=CCOCC=C=C(O)O: 79.3 ± 0.4
- CNC(Br)(C#N)C(C)=O → C=C(O)C(Br)(C#N)NC: 81.3 ± 0.6